Computed reactions, easiest found (electronic energies, gas phase; reactants and products apart; closed-shell steps only)

product, barrier, reaction energy (kcal/mol)

Reactions of CC(=O)OC([SiH3])CC(N)=O
CC(=O)O.NC(=O)/C=C/[SiH3]	46.8 ± 0.7	11.1 ± 0.7  (loss of acetic acid)
CC(=O)O.NC(=O)CC=[SiH2]	63.3 ± 0.7	32.6 ± 0.7  (loss of acetic acid)
C=C=O.NC(=O)CC(O)[SiH3]	77.2 ± 0.7	38.7 ± 0.7  (loss of ketene)
CC(=O)OC([SiH3])C=C=O.N	77.2 ± 0.7	39.2 ± 0.7  (loss of ammonia)
CC(=O)OC(C)[SiH3].N=C=O	85.9 ± 0.7	16.0 ± 0.7  (loss of isocyanic acid)
C=C([SiH3])OC(C)=O.NC=O	103.8 ± 0.7	25.1 ± 0.7

Reactions of CC(=O)OC(C)C(F)(F)F
C=CC(F)(F)F.CC(=O)O	55.7 ± 0.7	17.7 ± 0.7  (loss of acetic acid)
C=C(O)OC(C)C(F)(F)F	75.3 ± 0.7	28.1 ± 0.7  ([1,3] hydrogen shift)
C=C=O.CC(O)C(F)(F)F	75.5 ± 0.7	38.2 ± 0.7  (loss of ketene)
CC(=O)OC(C)=C(F)F.F	81.1 ± 0.7	34.7 ± 0.7  (loss of hydrogen fluoride)
CC(=O)OC(F)(F)C(C)F	86.7 ± 0.7	6.9 ± 0.7

Reactions of CC(=O)OC(CC(N)=O)C(F)F
CC(=O)OC(CC(=N)O)C(F)F	48.3 ± 0.8	13.1 ± 0.8  ([1,3] hydrogen shift)
CC(=O)O.NC(=O)CC=C(F)F	67.4 ± 0.8	21.1 ± 0.8  (loss of acetic acid)
C=C(O)OC(CC(N)=O)C(F)F	77.6 ± 0.8	29.8 ± 0.8  ([1,3] hydrogen shift)
CC(=O)OC(C)C(F)F.N=C=O	87.5 ± 0.8	15.5 ± 0.8  (loss of isocyanic acid)
CC(=O)CC(N)=O.O=CC(F)F	100.5 ± 0.8	32.1 ± 0.8

Reactions of CC(=O)C1=CS1.N[C@@]12C[C@@]1(F)C2
C[C@](O)(N[C@@]12C[C@@]1(F)C2)C1=CS1	32.2 ± 0.8	-11.6 ± 0.8  (addition)

Reactions of C#CCC(OC)OC(C)=O
C#C/C=C\OC.CC(=O)O	43.5 ± 0.4	16.9 ± 0.4  (loss of acetic acid)
CO[C@H]1C=C=C[C@](C)(O)O1	68.0 ± 0.4	35.6 ± 0.4
CO[C@H]1C=C=CO[C@H](C)O1	73.5 ± 0.5	31.3 ± 0.4
C#CCC(OC)OC(=C)O	74.3 ± 0.4	28.7 ± 0.4  ([1,3] hydrogen shift)
C#CCC(O)OC.C=C=O	75.4 ± 0.4	37.0 ± 0.4  (loss of ketene)
CO[C@H]1CC2=CO[C@]2(C)O1	75.4 ± 0.5	22.6 ± 0.4

Reactions of CC1(CCl)C=CBO1
CC1C=[BH-][O+]=C1CCl	60.1 ± 0.6	46.7 ± 0.6  ([1,2] shift of a group)
C=C(/C=C\BO)CCl	71.7 ± 0.6	16.2 ± 0.6
CC(/C=C\BO)=C/Cl	73.5 ± 0.6	12.5 ± 0.6
C[C@]12OBC[C@H]1[C@@H]2Cl	76.7 ± 0.6	14.7 ± 0.6
ClC[C@]12C[C@H]1CBO2	84.7 ± 0.6	14.5 ± 0.6